Isomers by computed energy, kJ/mol (gas phase, electronic energies; best shapes found; ±3 kJ/mol)

| isomer | energy |
|---|---|
| C=CC#CC(F)C(F)=S | 0 |
| CC=C=C=C(F)C(F)=S | 3 |
| CC=C=C1SC(F)=C1F | 33 |
| CC=C=C(F)C(F)=C=S | 52 |
| CC1C#CC(F)=C(F)S1 | 101 |